Calculated reaction energies (gas phase, electronic energies; products apart; closed-shell steps only; ±0.5 kcal/mol)

reaction, reaction energy (kcal/mol)
CC(C)=C[C@@H](C)[C@@H](C)O>>C=CC(C)C=C(C)C.O  16
CC(C)=C[C@@H](C)[C@@H](C)O>>C/C=C(/C)C=C(C)C.O  11
CC(C)=C[C@@H](C)[C@@H](C)O>>C=C(C)/C=C/C.CCO  23
CC(C)=C[C@@H](C)[C@@H](C)O>>C[C@@H]1CC(C)(C)O[C@@H]1C  -12
CC(C)=C[C@@H](C)[C@@H](C)O>>C.C=C(C)/C=C\C(C)O  23
CC(C)=C[C@@H](C)[C@@H](C)O>>C.CC(C)=CC(C)C=O  12